Easiest reactions found, calculated (gas phase, electronic energies; closed-shell steps only; from a machine-learned potential, ±3 kJ/mol)

Start: C/C(C#CC(C)C)=C/[SiH3]

| product | barrier (kJ/mol) | reaction energy (kJ/mol) | kind |
|---|---|---|---|
| CC1=C=C(C(C)C)[SiH2]C1 | 282 | 55 |  |